Calculated reaction energies (gas phase, electronic energies; reactants and products apart; closed-shell steps only; from a machine-learned potential, ±0.6 kcal/mol)

C[C@](CN)(CO)[C@:2]([SiH3])([CH3:1])[Cl:3]>>CC(CN)(CO)[C:2]([SiH3])=[CH2:1].[ClH:3]
broken C1-H4, C2-Cl3; formed Cl3-H4
energy change 19 kcal/mol

C[C@@](CO)(C[NH2:3])[C@:1](C)(Cl)[SiH3:2]>>C[C@@](CO)(C[NH:3][SiH3:2])[C@H:1](C)Cl
broken C1-Si2, N3-H4; formed C1-H4, Si2-N3
energy change -15 kcal/mol

C[C@](CN)(CO)[C@@:1](C)([SiH3:2])[Cl:3]>>CC(CN)(CO)[C:1](C)=[SiH2:2].[ClH:3]
broken C1-Cl3, Si2-H4; formed Cl3-H4
energy change 40 kcal/mol

C[C@]([SiH3])(Cl)[C@:1](CN)([CH3:2])[CH2:3]O>>CC([SiH3])(Cl)[C:1](CN)=[CH2:2].O[CH3:3]
broken C1-C3, C2-H4; formed C3-H4
energy change 27 kcal/mol

C[C@]([SiH3])(Cl)[C@@:1](C)(CN)[CH2:2][OH:3]>>C[C@]([SiH3])(Cl)[C@@H:1](C)CN.[CH2:2]=[O:3]
broken C1-C2, O3-H4; formed C1-H4
energy change 20 kcal/mol

C[C@:1]([SiH3])(Cl)[C@:2](C)(CO)[CH2:3]N>>C/[C:2](CO)=[CH:3]\N.C[CH:1]([SiH3])Cl
broken C1-C2, C3-H4; formed C1-H4
energy change 19 kcal/mol

C[SiH2]/C(C)=N/[CH:1]([OH:2])[SH:3]>>C[SiH2]/C(C)=N/[CH:1]=[O:2].[SH2:3]
broken C1-S3, O2-H4; formed S3-H4
energy change 7 kcal/mol

C[SiH2]/C(C)=N/[CH:1]([OH:2])[SH:3]>>C[SiH2]/C(C)=N/[CH:1]=[S:3].[OH2:2]
broken C1-O2, S3-H4; formed O2-H4
energy change 8 kcal/mol

C[SiH2]/C(=N/[CH:2](O)[SH:3])[CH3:1]>>C[SiH2]C(/N=[CH:2]/O)=[CH2:1].[SH2:3]
broken C1-H4, C2-S3; formed S3-H4
energy change 9 kcal/mol

C/C(=N\[CH:2](O)[SH:3])[SiH2:1]C>>CC(/N=[CH:2]/O)=[SiH:1]/C.[SH2:3]
broken Si1-H4, C2-S3; formed S3-H4
energy change 28 kcal/mol

C[SiH2]/C(=N/[CH:2](S)[OH:3])[CH3:1]>>C[SiH2]C(/N=[CH:2]\S)=[CH2:1].[OH2:3]
broken C1-H4, C2-O3; formed O3-H4
energy change 10 kcal/mol

C/C([SiH2:1]C)=[N:2]\C(O)S>>C/C(=[SiH:1]/C)[NH:2]C(O)S
broken Si1-H3; formed N2-H3
energy change 22 kcal/mol

C=C(C)[C@H](Cl)[C@H:1]1[CH2:2][O:3]1>>C=C(C)C(Cl)[C:1]([CH3:2])=[O:3]
broken C1-H4, C2-O3; formed C2-H4
energy change -26 kcal/mol

C=C(C)[C@H:1](Cl)[C@H:2]1C[O:3]1>>C=C(C)/[C:1](Cl)=[CH:2]/C[OH:3]
broken C1-H4, C2-O3; formed O3-H4
energy change -13 kcal/mol

C[C:2]([C@H](Cl)[C@@H]1O[CH2:3]1)=[CH2:1]>>C[C:2]1([CH3:1])[C@H](Cl)[C@@H]2O[C@@H:3]21
broken C3-H4; formed C1-H4, C2-C3
energy change 3 kcal/mol

C=[C:1]=C=[N:2]O.N=C(Cl)C=[C:4]=[CH2:3]>>C=[C:1]1[C][N:2](O)/[C:4](=C/C(=N)Cl)[CH2:3]1
formed C1-C3, N2-C4
energy change -51 kcal/mol

N=C(Cl)C=[C:4]=[CH2:3].ON=[C:2]=C=[CH2:1]>>N=C(Cl)/C=[C:4](/[C:2](C#[CH:1])=N/O)[CH3:3]
broken C1-H5; formed C2-C4, H5-C3
energy change -54 kcal/mol

C=[C:1]=[C:2]=NO.N=C(Cl)[CH:4]=C=[CH2:3]>>C=[CH:1]/[C:2](=N\O)[CH:4](C#[CH:3])C(=N)Cl
broken C3-H5; formed C1-H5, C2-C4
energy change -48 kcal/mol